Isomers, calculated energies in kcal/mol (electronic energies, gas phase; best shapes found; ±0.6 kcal/mol)

isomer,energy
CCCOC(=O)CBr,0.0
OC1(CBr)CCCO1,3.7
O=C(CBr)CCCO,9.8
OCCC/C(O)=C\Br,21.1
OCC/C=C(/O)CBr,21.4